Calculated reactions (gas phase, no zero-point energy; relative to separate molecules)

reactant: C[C@@H]1[C@H](O)[C@@H](C)[C@@]1(F)S
product: C[C@H]1C(=S)[C@H](C)C1O.F
barrier: 195 ± 3 kJ/mol

reactant: C[C@@H]1[C@H](O)[C@@H](C)[C@@]1(F)S
product: CC[C@H](O)[C@@H](C)C(F)=S
barrier: 281 ± 3 kJ/mol

reactant: C[C@@H]1[C@H](O)[C@@H](C)[C@@]1(F)S
product: CC[C@@H](O)[C@@H](C)C(F)=S
barrier: 283 ± 3 kJ/mol

reactant: C[C@@H]1[C@H](O)[C@@H](C)[C@@]1(F)S
product: CC[C@](F)(S)[C@H](C)C=O
barrier: 330 ± 3 kJ/mol

reactant: C=C=CS.O
product: C=C(O)CS
barrier: 206 ± 2 kJ/mol

reactant: C=C=CS.O
product: C=CC(O)S
barrier: 232 ± 1 kJ/mol

reactant: C=C=CS.O
product: OC/C=C/S
barrier: 233 ± 2 kJ/mol

reactant: C=C/C(N)=C/C.S=C(Cl)C1CS1
product: C=C[C@@]1(N)S[C@@](Cl)([C@@H]2CS2)[C@@H]1C
barrier: 69 ± 4 kJ/mol

reactant: C=C/C(N)=C/C.S=C(Cl)C1CS1
product: C=C[C@@]1(N)S[C@](Cl)([C@@H]2CS2)[C@@H]1C
barrier: 87 ± 4 kJ/mol

reactant: C=C/C(N)=C/C.S=C(Cl)C1CS1
product: C/C=C(\N)CCS/C(Cl)=C1/CS1
barrier: 135 ± 4 kJ/mol

reactant: C=C=C1CC/C1=C/C
product: C=CC1=C(C=C)CC1
barrier: 135 ± 2 kJ/mol

reactant: C=C=C1CC/C1=C/C
product: C#CC1=C(CC)CC1
barrier: 218 ± 1 kJ/mol

reactant: C=C=C1CC/C1=C/C
product: C=C.C=C=C=C=CC
barrier: 280 ± 8 kJ/mol